Calculated reactions, lowest barriers found (gas phase, no zero-point energy; products apart; closed-shell steps only; from a machine-learned potential)

product, barrier, reaction energy (eV)

Start: CCOC(C)(F)CCCN
C=C(CCCN)OCC.F	2.18 ± 0.03	+0.83 ± 0.03  (loss of hydrogen fluoride)
C=CCC(C)(F)OCC.N	3.14 ± 0.03	+0.65 ± 0.03  (loss of ammonia)
Start: C[C@@H](O)C1([C@H](C)O)CC1
C=CC1(C(C)O)CC1.O	2.92 ± 0.02	+0.68 ± 0.02  (loss of water)
C.CC(O)C1(C=O)CC1	3.80 ± 0.02	+0.42 ± 0.02  (loss of methane)
CC(O)C1CC1.CC=O	3.85 ± 0.02	+0.64 ± 0.02  (loss of acetaldehyde)
Start: CC1CCSCN1C
CC(CC=S)N(C)C	2.52 ± 0.02	+0.93 ± 0.02
C/C=C/CSCNC	3.15 ± 0.03	+0.78 ± 0.02
C=CCCSCNC	3.18 ± 0.02	+0.90 ± 0.02
CCC(C)N(C)C=S	3.54 ± 0.09	-0.08 ± 0.03